[R]C1CC(=O)NC1=O ([1,3] shift of a group): computed barriers against R (gas phase, no zero-point energy; closed-shell steps only; lowest routes found; from a machine-learned potential, ±0.6 kcal/mol)

R = dihydroxyboryl: O=C1CC(B(O)O)C(=O)N1 → N=C1OC(=O)CC1B(O)O

| R | barrier (kcal/mol) | reaction energy (kcal/mol) |
|---|---|---|
| dihydroxyboryl | 86.3 | 17.1 |
| chloro | 84.3 | 17.6 |
| aminomethyl | 91.2 | 18.4 |
| 2-thienyl | 86.6 | 18.7 |
| bromo | 85.0 | 17.7 |
| fluoromethyl | 86.9 | 18.5 |